Computed reactions and their energies (electronic energies, gas phase; relative to the pair in contact; products in contact; ±0.8 kcal/mol)

product, reaction energy (kcal/mol)

Start: C=[N+]([O-])[O-].CS(=O)(=O)CC(=O)Cl
C=[N+]([O-])O.CS(=O)([O-])=CC(=O)Cl	1.5
CS(=O)([O-])=CC(=O)Cl.C[N+](=O)[O-]	-13.9
CS(=O)(=O)CC(=O)C[N+](=O)[O-].[Cl-]	-24.3